Isomers by computed energy, kJ/mol (gas phase, no zero-point energy; best shapes found; from a machine-learned potential, ±1.5 kJ/mol)

CC[C@](C)(N=C=O)[C@@H](C)P  0
CC[C@]1(C)OC(=N)C[C@H]1P  11
CC[C@](C)(OC#N)[C@@H](C)P  92

C=C[BH2-]C#[O+]  0
B1OC12CC2  56
O=C1BCC1  81
B=CCC=O  139